Calculated reactions (gas phase, electronic energies; relative to separate molecules; ±0.7 kcal/mol)

# CC(=O)/C=C/c1ccncc1.F

| product | barrier (kcal/mol) |
|---|---|
| C/C(O)=C/C(F)c1ccncc1 | 21.2 |
| C.O=C(F)/C=C/c1ccncc1 | 66.0 |

# C=CCCC(=O)C=C.F

| product | barrier (kcal/mol) |
|---|---|
| C=CCC/C(O)=C/CF | 23.9 |
| C=CCCC(O)(F)C=C | 35.0 |
| C=CCCC(=O)CCF | 46.9 |
| C=CC(=O)CCCCF | 48.7 |
| C=CCCC(=O)C(C)F | 49.8 |
| C=CC(=O)F.C=CCC | 66.9 |

# C=CC(=O)COC(C)=O.F

| product | barrier (kcal/mol) |
|---|---|
| CC(=O)OC/C(O)=C/CF | 23.6 |
| C=CC(O)(F)COC(C)=O | 35.6 |
| CC(=O)OCC(=O)CCF | 51.3 |
| CC(=O)OC/C(O)=C\CF | 52.8 |
| CC(=O)OCC(=O)C(C)F | 52.9 |

# C=CC(C)=O.F

| product | barrier (kcal/mol) |
|---|---|
| C/C(O)=C/CF | 22.7 |
| C=CC(C)(O)F | 32.9 |
| CC(=O)CCF | 47.0 |
| CC(=O)C(C)F | 49.4 |

# C=CC(=O)CC(=O)O.F

| product | barrier (kcal/mol) |
|---|---|
| C=CC(=O)CC(O)(O)F | 36.3 |
| C=CC(O)(F)CC(=O)O | 36.4 |
| C=CC(=O)C=C=O.F.O | 47.8 |

# COC(=O)/C=C/C(C)=O.F

| product | barrier (kcal/mol) |
|---|---|
| COC(=O)C(F)/C=C(/C)O | 25.8 |
| COC(O)(F)/C=C/C(C)=O | 33.4 |
| COC(=O)CC(F)C(C)=O | 49.8 |
| COC(=O)C(F)CC(C)=O | 51.4 |

# C=CC(=O)CCC(C)=O.F

| product | barrier (kcal/mol) |
|---|---|
| CC(=O)CC/C(O)=C/CF | 24.5 |
| CC(=O)CCC(=O)CCF | 46.4 |
| CC(=O)CCC(=O)C(C)F | 49.2 |

# C=CC(=O)CC(C)(C)C.F

| product | barrier (kcal/mol) |
|---|---|
| CC(C)(C)C/C(O)=C/CF | 23.1 |
| C=CC(O)(F)CC(C)(C)C | 33.9 |
| CC(C)(C)CC(=O)CCF | 46.8 |
| CC(F)C(=O)CC(C)(C)C | 49.0 |
| C=C.CC(C)(C)CC(=O)F | 58.8 |